Calculated reactions (electronic energies, gas phase; ±0.6 kcal/mol)

**CC1=C(N(C)[SiH3])C=CC1**
  CC1=CCC=C1N(C)[SiH3]   barrier 31.0 kcal/mol
  CC1C=CC=C1N(C)[SiH3]   barrier 31.8 kcal/mol
  CC1CC=C[C-]1[N+](C)=[SiH2]   barrier 41.4 kcal/mol
  C=C1CCC=C1N(C)[SiH3]   barrier 72.3 kcal/mol